Calculated barriers (gas phase, no zero-point energy; relative to separate molecules; closed-shell steps only; machine-learned potential)

product, barrier (kJ/mol)

# C=CC12C=C1N2.CC(C)=C=CS
C=C[C@@]12N[C@@H]1[C@@H]2C(C)(C)C#CS	136 ± 4  (addition)

* * *

# C#CCC(C)([OH2+])C(C)(C)O
C#CCC(C)(O)C(C)(C)[OH2+]	9 ± 2  ([1,4] hydrogen shift)
C=C=C.CC(=[OH+])C(C)(C)O	88 ± 2
C=C(O)C(C)(C)[OH2+].C=C=C	297 ± 2

* * *

# CC1=C(C)C[C@@](C)(O)[C@@H](C)C1
C[C@@H]1C[C@@]2(C)O[C@]1(C)C[C@@H]2C	305 ± 2
C.CC1=C(C)CC(C)C(=O)C1	364 ± 2  (loss of methane)
CC(=O)C(C)CC(C)=C(C)C	366 ± 2
CCC/C(C)=C(/C)CC(C)=O	373 ± 2

* * *

# [NH2+]=CCc1ccccc1
NC[CH+]c1ccccc1	164 ± 3  ([1,2] hydrogen shift)
C1=CCC2(C=C1)CC=[NH+]2	198 ± 3
N=CCC1=CCC=C[CH+]1	199 ± 3  (hydrogen shift)
N/C=C\C1C=C[CH+]C=C1	227 ± 3  ([1,2] hydrogen shift)
C1=C[C@@H]2CC=[NH+][C@H]2C=C1	245 ± 3
[NH2+]=C/C=C1\C=CC=CC1	290 ± 3  (hydrogen shift)
[NH2+]=C/C=C1/C=CC=CC1	290 ± 3  (hydrogen shift)
[NH2+]=C1CC12C=CC=CC2	354 ± 3
C=[NH+]Cc1ccccc1	368 ± 3

* * *

# C/C(=C/N)CC(C)S
C[C@@H]1C[C@@H](C)[C@@H](N)S1	177 ± 2
C=C(C)C=N.CCS	283 ± 2
C/C(C=N)=C/C(C)S.[H][H]	286 ± 2  (loss of hydrogen)
C[C@H](C=N)C[C@@H](C)S	296 ± 2  ([1,3] hydrogen shift)

* * *

# CC(O)P(F)NO
CC(O)/P=N/O.F	245 ± 2  (loss of hydrogen fluoride)
C=CO.ONPF	263 ± 2
CC(F)P(O)NO	271 ± 2
C/C(O)=P/NO.F	285 ± 2  (loss of hydrogen fluoride)
C=CP(F)NO.O	308 ± 2  (loss of water)